[R]CS with cyclopentadiene (addition): calculated barriers for 6 substituents R (gas phase, no zero-point energy; relative to separate molecules; lowest routes found)

R = 2-hydroxyethyl: C1=CCC=C1.OCCCS → OCC[C@H](S)[C@H]1C=CCC1

barrier, kJ/mol
C1=CCC=C1.SCS → SC(S)C1C=CCC1: 193 ± 9
C1=CCC=C1.SCBr → S[C@H](Br)[C@@H]1C=CCC1: 200 ± 2
C1=CCC=C1.SCCl → S[C@H](Cl)[C@@H]1C=CCC1: 202 ± 2
C1=CCC=C1.OCCCS → OCC[C@H](S)[C@H]1C=CCC1: 207 ± 9
C1=CCC=C1.COCCS → COC[C@H](S)[C@H]1C=CCC1: 225 ± 3
C1=CCC=C1.CS → SCC1C=CCC1: 228 ± 2